Isomers, calculated energies in kcal/mol (electronic energies, gas phase; best shapes found; machine-learned potential, ±0.6 kcal/mol)

isomer,energy
C/N=C(/CC(N)=O)S(C)(=O)=O,0.0
C/N=C(/CC(=N)O)S(C)(=O)=O,14.2
C=NC(CC(=[NH2+])O)=S(C)(=O)[O-],38.8
C=S(=O)(O)/C(CC(N)=O)=N\C,42.6
C/N=C1/CC(=O)NS1(C)(=O)O,49.1

---

isomer,energy
O=C1C/C1=C\C#CBr,0.0
O=C1C/C1=C/C#CBr,0.9
BrC1=C=CC2C=C2O1,35.1
BrC1=C=CC2=C(C2)O1,38.6
BrC12CC1=CC#CO2,55.4

---

isomer,energy
C/N=C(\Cl)COC(C)=O,0.0
C=C1OCC(Cl)(NC)O1,21.1
C=C(O)OC/C(Cl)=N/C,27.7

---

isomer,energy
CC1C=C(Br)C=CC1,0.0
C/C=C1\CCC=C1Br,0.2
C/C=C1/C[C@H]2C[C@@]12Br,34.9
C=CCC(Br)=C=CC,35.4
CC#C[C@]1(Br)C[C@@H]1C,38.9
C=CCC(C)C#CBr,43.4

---

isomer,energy
CC#C/C=N\C=P\S,0.0
CC#CC/N=C\P=S,1.0
CC1=C=CN=CP1S,3.4
CC1=C2C=NC2P1S,16.0

---

isomer,energy
C=C/C=C(/N)CCl,0.0
C/C=C\C(N)=C\Cl,0.2
C=C(N)/C=C\CCl,1.7
C=CC(Cl)C(=C)N,3.6
NC1(CCl)C=CC1,13.2